Easiest reactions found, calculated (gas phase, no zero-point energy; reactants and products apart; closed-shell steps only; from a machine-learned potential)

product, reaction energy, barrier (kcal/mol)

Start: C=C1C=C(Cl)O1.CC12[BH2-][S+]1S2
CC1=CC(Cl)([BH-]2[S+]3SC23C)O1	-42.9 ± 0.8	50.4 ± 0.8

Start: N=C1CO[C@@]1(CF)[C@H](N)O
N.N=C1COC1(C=O)CF	+15.5 ± 0.7	42.2 ± 0.7
N=CO.NC1=C(CF)OC1	+25.4 ± 0.7	52.7 ± 0.7
N=CC1(CF)OCC1=N.O	+16.9 ± 0.7	60.6 ± 0.7
N=C(CO)/C(=C/F)C(N)O	-5.2 ± 0.7	70.3 ± 0.7
N=C(CO)/C(=C\F)C(N)O	-11.0 ± 0.7	73.9 ± 0.7
N#CCO[C@@H](CF)[C@H](N)O	-12.6 ± 0.7	86.6 ± 0.8
CO[C@@](C#N)(CF)[C@H](N)O	-9.2 ± 0.7	90.1 ± 0.7

Start: NOCC1CC(=O)C1
C=C=O.C=CCON	+26.4 ± 0.6	49.6 ± 0.6
CC1CONC(=O)C1	-29.9 ± 0.6	56.1 ± 0.6
NOCC1C=C(O)C1	+14.3 ± 0.6	81.6 ± 0.6

Start: CN=C=NS.N#C[C@@H]1C[C@H]1F
C/N=C(\N=S)C(=N)[C@@H]1C[C@H]1F	+7.6 ± 2.1	34.2 ± 0.8
C/N=C(N=S)\N=C\[C@@H]1C[C@H]1F	+11.4 ± 2.1	39.2 ± 0.8
CN=C=NSC(=N)[C@@H]1C[C@H]1F	-16.4 ± 0.8	43.6 ± 0.8
C/N=C(\N=C=C1CC1F)NS	+14.1 ± 0.8	45.6 ± 0.8
CN=C=[N+]([S-])C(F)CCC#N	-16.6 ± 0.8	58.2 ± 2.1
CN1[C]N(S)[C@H](C#N)C[C@H]1F	-19.4 ± 0.8	64.2 ± 2.2